[R]NC(C)=O with formic acid (addition): computed barriers against R (gas phase, no zero-point energy; relative to separate molecules; lowest routes found; machine-learned potential, ±0.7 kcal/mol)

R = cyclopropyl: CC(=O)NC1CC1.O=CO → CC(O)(NC1CC1)OC=O

| R | barrier (kcal/mol) | reaction energy (kcal/mol) |
|---|---|---|
| difluoromethyl | 11.7 | 2.8 |
| cyanomethyl | 11.0 | 4.5 |
| H | 9.0 | 2.3 |
| cyclopropyl | 10.2 | 2.7 |
| fluoro | 12.7 | -1.7 |
| acetamido | 11.6 | 1.7 |
| mercapto | 12.4 | 1.4 |
| tert-butyl | 10.9 | 6.9 |
| phenyl | 13.2 | 6.2 |